Calculated reaction path (gas phase, no zero-point energy; ±3 kJ/mol)

CO/C(=C\C(C)N)CCl → C.C/C(N)=C\C(=O)CCl (loss of methane)

Start (Å)
C -1.0 0.9 -2.0
O -0.9 -0.4 -1.5
C 0.3 -0.8 -0.9
C 0.6 -0.4 0.3
C -0.2 0.4 1.2
C -0.5 -0.4 2.5
N 0.5 1.6 1.6
C 1.2 -1.7 -1.8
Cl 1.8 -0.8 -3.2
H -0.9 1.6 -1.1
H -1.9 1.0 -2.4
H -0.2 1.1 -2.7
H 1.6 -0.7 0.7
H -1.2 0.6 0.8
H -1.1 -1.3 2.3
H 0.4 -0.7 3.0
H -1.1 0.2 3.2
H -0.1 2.2 2.2
H 0.7 2.2 0.8
H 0.6 -2.5 -2.1
H 2.0 -2.0 -1.2

Saddle point (Å), 263 kJ/mol above the start
C -1.5 1.0 -1.2
O -0.8 -1.1 -0.9
C 0.4 -1.1 -0.8
C 1.0 -0.5 0.3
C 0.2 0.5 1.0
C -0.8 -0.2 2.0
N 0.9 1.5 1.7
C 1.3 -1.8 -1.8
Cl 1.5 -0.7 -3.2
H -1.7 1.9 -0.6
H -2.3 0.4 -1.5
H -0.7 1.2 -2.0
H 2.1 -0.4 0.3
H -0.5 0.8 0.2
H -1.4 -1.0 1.4
H -0.3 -0.6 2.8
H -1.6 0.6 2.3
H 0.3 2.1 2.2
H 1.5 2.0 1.1
H 0.8 -2.7 -2.2
H 2.3 -2.0 -1.4

Product (Å), -70 kJ/mol from the start
C -1.7 1.5 -1.6
O -0.5 -2.1 -0.2
C 0.5 -1.5 -0.4
C 1.1 -0.4 0.3
C 0.5 0.2 1.4
C -0.8 -0.1 2.0
N 1.2 1.2 2.0
C 1.3 -2.0 -1.6
Cl 1.7 -0.6 -2.7
H -2.0 2.4 -1.2
H -2.6 0.9 -1.9
H -1.1 1.7 -2.5
H 2.1 -0.0 -0.0
H -1.2 0.9 -0.9
H -1.3 -0.9 1.4
H -0.7 -0.5 3.0
H -1.4 0.8 2.0
H 0.7 1.8 2.6
H 2.0 1.6 1.6
H 0.8 -2.7 -2.2
H 2.3 -2.4 -1.3

Changing bonds at start, saddle and product (Å; atoms numbered as listed): C1-O2 1.43, 2.18, 4.06; C5-H14 1.09, 1.18, 2.96; C1-H14 2.76, 1.71, 1.09